Calculated reactions, lowest barriers found (gas phase, no zero-point energy; closed-shell steps only; ±0.7 kcal/mol)

reactant: CNC1=COCOC(Cl)C1
product: C/N=C1/COCOC(Cl)C1
barrier: 61 kcal/mol
reaction energy: -1 kcal/mol

reactant: CNC1=COCOC(Cl)C1
product: CNC(/C=C/Cl)=C/OCO
barrier: 78 kcal/mol
reaction energy: 14 kcal/mol